Computed reactions, easiest found (gas phase, electronic energies; reactants and products apart; closed-shell steps only; from a machine-learned potential)

{
 "reactant": "C=C(C)CC(C#N)NC(C)=O",
 "reactions_kj_mol": [
  {
   "product": "CC1=N[C@@H](C#N)C[C@H](C)CO1",
   "barrier": 274,
   "reaction_energy": 37,
   "error": 3
  },
  {
   "product": "C.C=C(C)CC(C#N)N=C=O",
   "barrier": 362,
   "reaction_energy": 75,
   "error": 3,
   "type": "loss of methane"
  },
  {
   "product": "CC(=O)NC(C#N)C=C(C)C",
   "barrier": 390,
   "reaction_energy": 0,
   "error": 9
  }
 ]
}
{
 "reactant": "CSCCC#N",
 "reactions_kj_mol": [
  {
   "product": "C=CC#N.CS",
   "barrier": 292,
   "reaction_energy": 97,
   "error": 2,
   "type": "loss of methanethiol"
  },
  {
   "product": "C=C.CSC#N",
   "barrier": 338,
   "reaction_energy": 120,
   "error": 9,
   "type": "loss of ethylene"
  },
  {
   "product": "C=CSC.[C-]#[NH+]",
   "barrier": 370,
   "reaction_energy": 181,
   "error": 9
  },
  {
   "product": "CSCC=C=N",
   "barrier": 382,
   "reaction_energy": 106,
   "error": 2
  },
  {
   "product": "N=C1CCSC1",
   "barrier": 388,
   "reaction_energy": -4,
   "error": 2
  },
  {
   "product": "CSC(C)C#N",
   "barrier": 405,
   "reaction_energy": 0,
   "error": 9
  }
 ]
}
{
 "reactant": "C=CC(C=C)=C(C)F",
 "reactions_kj_mol": [
  {
   "product": "C=C/C(=C/C)C(=C)F",
   "barrier": 168,
   "reaction_energy": 8,
   "error": 2,
   "type": "[1,5] hydrogen shift"
  },
  {
   "product": "C=C/C(=C\\C)C(=C)F",
   "barrier": 302,
   "reaction_energy": 7,
   "error": 2,
   "type": "[1,5] hydrogen shift"
  },
  {
   "product": "C=CC1(C=C)CC1F",
   "barrier": 313,
   "reaction_energy": 74,
   "error": 2
  },
  {
   "product": "C/C(F)=C1/C=CCC1",
   "barrier": 434,
   "reaction_energy": -77,
   "error": 3
  }
 ]
}
{
 "reactant": "C/C=C(C)/C(C)=C1\\NO1",
 "reactions_kj_mol": [
  {
   "product": "CC1=C(C)C(C)NC1=O",
   "barrier": 44,
   "reaction_energy": -401,
   "error": 9,
   "type": "[1,5] shift of a group"
  }
 ]
}
{
 "reactant": "CC(C)CC(C#N)c1ccco1",
 "reactions_kj_mol": [
  {
   "product": "C=C(C)C.N=C=Cc1ccco1",
   "barrier": 286,
   "reaction_energy": 193,
   "error": 4
  }
 ]
}
{
 "reactant": "C[C@]1(Cl)C[C@](N)(O)C1",
 "reactions_kj_mol": [
  {
   "product": "CC1(Cl)CC(=O)C1.N",
   "barrier": 175,
   "reaction_energy": 38,
   "error": 2,
   "type": "loss of ammonia"
  },
  {
   "product": "CC1=CC(N)(O)C1.Cl",
   "barrier": 218,
   "reaction_energy": 100,
   "error": 2,
   "type": "loss of hydrogen chloride"
  },
  {
   "product": "CC(C)(Cl)CC(N)=O",
   "barrier": 229,
   "reaction_energy": -123,
   "error": 2
  },
  {
   "product": "CC1(Cl)CC(=N)C1.O",
   "barrier": 238,
   "reaction_energy": 60,
   "error": 2,
   "type": "loss of water"
  },
  {
   "product": "C=C1CC(N)(O)C1.Cl",
   "barrier": 244,
   "reaction_energy": 98,
   "error": 2,
   "type": "loss of hydrogen chloride"
  },
  {
   "product": "CC1(Cl)C=C(N)C1.O",
   "barrier": 253,
   "reaction_energy": 70,
   "error": 2,
   "type": "loss of water"
  }
 ]
}
{
 "reactant": "CN(C)C(C#N)CS(C)(=O)=O",
 "reactions_kj_mol": [
  {
   "product": "C=S(=O)(O)CC(C#N)N(C)C",
   "barrier": 285,
   "reaction_energy": 198,
   "error": 3,
   "type": "[1,3] hydrogen shift"
  },
  {
   "product": "C=S(C)(=O)OC(C#N)N(C)C",
   "barrier": 292,
   "reaction_energy": 220,
   "error": 4,
   "type": "[1,3] shift of a group"
  },
  {
   "product": "CN(C)C(C#N)C=S(C)(=O)O",
   "barrier": 298,
   "reaction_energy": 187,
   "error": 3,
   "type": "[1,3] hydrogen shift"
  },
  {
   "product": "CN(C)C1CS(=O)(=O)CC1=N",
   "barrier": 400,
   "reaction_energy": 3,
   "error": 3
  }
 ]
}
{
 "reactant": "C=C=C1CCCC(C)(O)C1=O",
 "reactions_kj_mol": [
  {
   "product": "C=C=C1CCC[C@@]2(C)O[C@@]12O",
   "barrier": 209,
   "reaction_energy": 72,
   "error": 2
  },
  {
   "product": "C=CC(=C=O)CCCC(C)=O",
   "barrier": 225,
   "reaction_energy": 1,
   "error": 2
  },
  {
   "product": "C=C=CCCCC(C)=O.[C-]#[O+]",
   "barrier": 274,
   "reaction_energy": 64,
   "error": 2,
   "type": "loss of carbon monoxide"
  },
  {
   "product": "C=CC(=C)C(=O)C(C)(O)C=C",
   "barrier": 298,
   "reaction_energy": 50,
   "error": 2
  },
  {
   "product": "C=C=C1CCC=C(C)C1=O.O",
   "barrier": 314,
   "reaction_energy": 44,
   "error": 2,
   "type": "loss of water"
  },
  {
   "product": "C=C=C(C=O)CCCC(=C)O",
   "barrier": 347,
   "reaction_energy": 88,
   "error": 2
  },
  {
   "product": "C=C=C(CCC)C(=O)C(C)=O",
   "barrier": 395,
   "reaction_energy": 44,
   "error": 2
  }
 ]
}
{
 "reactant": "O=CC1(Cl)C=NC1",
 "reactions_kj_mol": [
  {
   "product": "C=N/C=C(/Cl)C=O",
   "barrier": 101,
   "reaction_energy": -37,
   "error": 2,
   "type": "ring opening"
  },
  {
   "product": "ClC1=COC=NC1",
   "barrier": 231,
   "reaction_energy": -85,
   "error": 2,
   "type": "[1,3] shift of a group"
  },
  {
   "product": "O=CC1(CCl)C=N1",
   "barrier": 233,
   "reaction_energy": 30,
   "error": 9
  },
  {
   "product": "O[C@@H]1[C@@H]2N=C[C@]12Cl",
   "barrier": 284,
   "reaction_energy": 117,
   "error": 3
  }
 ]
}
{
 "reactant": "NNC1=CCOC1",
 "reactions_kj_mol": [
  {
   "product": "N=[NH+][C-]1CCOC1",
   "barrier": 198,
   "reaction_energy": 63,
   "error": 2,
   "type": "[1,4] hydrogen shift"
  },
  {
   "product": "C=C/C(C[O-])=[NH+]/N",
   "barrier": 225,
   "reaction_energy": 198,
   "error": 2,
   "type": "ring opening"
  },
  {
   "product": "N/N=C1/CCOC1",
   "barrier": 280,
   "reaction_energy": -37,
   "error": 2,
   "type": "[1,3] hydrogen shift"
  }
 ]
}
{
 "reactant": "C=C1CC[C@@H]2CCC=C1[C@@H]2Cl",
 "reactions_kj_mol": [
  {
   "product": "C=CCCC(=C)/C(C=C)=C\\Cl",
   "barrier": 220,
   "reaction_energy": 83,
   "error": 3
  },
  {
   "product": "C=C1CC[C@@H]2C[C@H]3C[C@]13[C@@H]2Cl",
   "barrier": 275,
   "reaction_energy": 22,
   "error": 3
  }
 ]
}
{
 "reactant": "C/C(C#N)=C/N.CC1=CSCC1",
 "reactions_kj_mol": [
  {
   "product": "C=C1CCSC1C(=N)/C(C)=C\\N",
   "barrier": 168,
   "reaction_energy": -19,
   "error": 4,
   "type": "addition"
  },
  {
   "product": "CC1=C=N[C@@]2(C)CCS[C@H]2[C@@H]1N",
   "barrier": 191,
   "reaction_energy": 98,
   "error": 9,
   "type": "[4+2] cycloaddition"
  },
  {
   "product": "CC1=C(C(=N)C(C)C=N)SCC1",
   "barrier": 357,
   "reaction_energy": -10,
   "error": 9
  }
 ]
}